Calculated reactions (gas phase, electronic energies; relative to separate molecules; machine-learned potential, ±3 kJ/mol)

product, barrier (kJ/mol)

# COC(=O)CN(C)C.[SiH4]
COC(CN(C)C)O[SiH3]	166
CN(C)CC=O.CO[SiH3]	180
CN(C)CC(=O)[SiH3].CO	295
C.CN(C)CC(=O)O[SiH3]	334
# CCC(=O)OC.[SiH4]
CCC(OC)O[SiH3]	161
CCC=O.CO[SiH3]	189
COC(=O)C(C)[SiH3].[H][H]	327
COC(=O)CC[SiH3].[H][H]	341
# COC(=O)CNC(C)=O.[SiH4]
COC(CNC(C)=O)O[SiH3]	173
CC(=O)NCC=O.CO[SiH3]	180
COC(=O)CN([SiH3])C(C)=O.[H][H]	228
COC(O)([SiH3])CNC(C)=O	321